Calculated reactions, lowest barriers found (electronic energies, gas phase; relative to the pair in contact; products in contact; closed-shell steps only; ±3 kJ/mol)

**COC(=O)/C=C/CC#N.[Cl-]**
→ COC(=O)/C=C/CCl.[C-]#N: barrier 194 kJ/mol; ΔE = 146 kJ/mol
→ CO[C-]=O.N#CC/C=C/Cl: barrier 327 kJ/mol; ΔE = 262 kJ/mol
→ CO[C-]=O.N#CC/C=C\Cl: barrier 368 kJ/mol; ΔE = 280 kJ/mol

* * *

**CC/C=C/C(=O)OC.[Cl-]**
→ CO/C([O-])=C/CC(C)Cl: barrier 269 kJ/mol; ΔE = 105 kJ/mol
→ CCCl.[CH-]=CC(=O)OC: barrier 326 kJ/mol; ΔE = 295 kJ/mol
→ C=C/C=C(\[O-])OC.CCl: barrier 327 kJ/mol; ΔE = 152 kJ/mol
→ C=C/C=C(/[O-])OC.CCl: barrier 329 kJ/mol; ΔE = 158 kJ/mol
→ CC/C=C/Cl.CO[C-]=O: barrier 350 kJ/mol; ΔE = 270 kJ/mol
→ CC/C=C\Cl.CO[C-]=O: barrier 376 kJ/mol; ΔE = 273 kJ/mol

* * *

**COC(=O)/C=C\c1ccc(F)cc1.[Cl-]**
→ CO[C-]=O.Fc1ccc(/C=C\Cl)cc1: barrier 317 kJ/mol; ΔE = 301 kJ/mol
→ CO[C-]=O.Fc1ccc(/C=C/Cl)cc1: barrier 392 kJ/mol; ΔE = 264 kJ/mol

* * *

**CO/C=C\C(=O)OC.[Cl-]**
→ CCl.COC(=O)/C=C\[O-]: barrier 104 kJ/mol; ΔE = 48 kJ/mol